Computed reactions and their energies (gas phase, no zero-point energy; closed-shell steps only; ±0.7 kcal/mol)

CCC1OC/C(=N/C)CS1
* C/C=C/OC/C(CS)=N/C, energy change 18.2 kcal/mol
* C=NC(=C)COC(S)CC, energy change 17.4 kcal/mol